Isomers, calculated energies in kJ/mol (electronic energies, gas phase; best shapes found)

isomer,energy
CC#CC/C=C/C(C)(C)C,0
CC#CCCC1CC1(C)C,27 ± 2
C=C=C1CC1CC(C)(C)C,74 ± 2

isomer,energy
C=C(NN)C(C)NC(C)=O,0
C=C(C(C)N)N(N)C(C)=O,25 ± 3
C=C([O-])[NH+](N)C(=C)C(C)N,182 ± 3

isomer,energy
NC(=O)CS,0
N=C(O)CS,49 ± 2
N/C(O)=C\S,81 ± 1
NC1(O)CS1,104 ± 2
NC1(S)CO1,170 ± 1

isomer,energy
COC/C=C/S(C)=O,0
[CH2-][S+](O)/C=C/COC,134 ± 2
COC/C=[C-]/[S+](C)O,166 ± 2

isomer,energy
O=C1CCC([SiH3])O1,0
O=C(O)C/C=C/[SiH3],12 ± 2
OC(O)=C/C=C/[SiH3],93 ± 2

isomer,energy
ClC1=NCCN=C1,0
ClC1=CN=CCN1,14 ± 2
ClC1=CNCC=N1,20 ± 2
Cl[C@@H]1[C@H]2N=CCN12,76 ± 2
ClC12CN1CC=N2,78 ± 2
Cl[C-]1C=NCC=[NH+]1,97 ± 2
C=N/C=C(/Cl)N=C,106 ± 2

isomer,energy
C#CC/C=C/CCC,0
C=C1CC1/C=C\CC,18 ± 1
CCC/C=C/C1C=C1,79 ± 1

isomer,energy
O=CCC(F)F,0
O/C=C/C(F)F,29 ± 2
O=CC(F)CF,45 ± 2

isomer,energy
CC[C@@H]1O[C@H](C)CC1=O,0
CCC1=C(O)CC(C)O1,54 ± 2
CCC(=C=O)OC(C)C,134 ± 2

isomer,energy
C1=C=NSSCC=1,0
SN=C=C=C1CS1,53 ± 9
S=NC#CC1CS1,85 ± 9
[S-]C1C#CN=[S+]C1,257 ± 9